Loss of propene, calculated (electronic energies, gas phase; products apart; closed-shell steps only; ±0.7 kcal/mol)

(barrier, reaction energy; kcal/mol)
CCCOC(=N)CSC>>C=CC.CSCC(N)=O  53  3
CCCO[C@@H](F)[C@@](C)(F)CC>>C=CC.CC[C@](C)(F)[C@@H](O)F  75  16
C=CCC1(NC)CCCO1>>C/N=C1\CCCO1.C=CC  49  12
CCCOC(=N)COC(F)(F)F>>C=CC.N=C(O)COC(F)(F)F  69  15
CCCOC(=N)CO>>C=CC.NC(=O)CO  55  2
C=CCC(=N)OC>>C=CC.COC#N  57  28
C=CCC(=N)OCc1ccc(C)cc1>>C=CC.Cc1ccc(COC#N)cc1  104  26
C=CCC(O)S>>C=CC.O=CS  45  10
CCCC(CCC)C(=S)Cl>>C=CC.CCC/C=C(/S)Cl  51  31
CC(C)CC(=N)OCC(N)=O>>C=C(N)OCC(N)=O.C=CC  73  39